Computed reactions, easiest found (electronic energies, gas phase; products apart)

From C#CN[C@@]1(S)C[C@@H](N)O1
- C#CNC(=S)CC(N)O: barrier 30.0 ± 0.7 kcal/mol, energy change -18.5 ± 0.6 kcal/mol
- C=C=N.NC1CC(=S)O1: barrier 34.4 ± 0.6 kcal/mol, energy change -6.4 ± 0.6 kcal/mol
- C#CNC(=O)S.C=CN: barrier 35.4 ± 0.7 kcal/mol, energy change -1.4 ± 0.6 kcal/mol  (retro-[2+2] cycloaddition)
- C#C/N=C1\CC(N)O1.S: barrier 41.2 ± 0.6 kcal/mol, energy change 7.3 ± 0.6 kcal/mol  (loss of hydrogen sulfide)
- C=C=N.NC1C=C(S)O1: barrier 51.5 ± 0.6 kcal/mol, energy change 15.2 ± 0.6 kcal/mol

From N=CC(Cl)C(=O)Cl
- C#N.O/C(Cl)=C/Cl: barrier 42.0 ± 0.5 kcal/mol, energy change 25.1 ± 0.5 kcal/mol  (loss of hydrogen cyanide)
- Cl.N=CC(Cl)=C=O: barrier 50.3 ± 0.5 kcal/mol, energy change 25.1 ± 0.5 kcal/mol  (loss of hydrogen chloride)
- N=C/C(Cl)=C(\O)Cl: barrier 67.7 ± 0.5 kcal/mol, energy change 11.8 ± 0.5 kcal/mol  ([1,3] hydrogen shift)
- Cl.O=C1N=CC1Cl: barrier 68.2 ± 0.5 kcal/mol, energy change 25.3 ± 0.5 kcal/mol  (loss of hydrogen chloride)
- N=CC(Cl)Cl.[C-]#[O+]: barrier 73.9 ± 2.1 kcal/mol, energy change 8.9 ± 0.5 kcal/mol  (loss of carbon monoxide)

From NC(=O)C1(O)CS1
- NC(=O)C(=O)CS: barrier 36.4 ± 0.5 kcal/mol, energy change -6.6 ± 0.5 kcal/mol
- N=C(O)C1(O)CS1: barrier 50.3 ± 0.5 kcal/mol, energy change 16.6 ± 0.5 kcal/mol  ([1,3] hydrogen shift)
- NC(=O)/C(O)=C\S: barrier 54.4 ± 0.5 kcal/mol, energy change 1.6 ± 0.5 kcal/mol
- C=C(O)SC(N)=O: barrier 63.7 ± 2.1 kcal/mol, energy change 0.1 ± 0.5 kcal/mol
- N/C(O)=C(\O)C=S: barrier 68.8 ± 0.6 kcal/mol, energy change 7.1 ± 0.5 kcal/mol

From C#C[SiH2]C=C=C
- C#CC1[SiH2]C1=C: barrier 53.6 ± 0.4 kcal/mol, energy change 21.4 ± 0.4 kcal/mol
- C#C[SiH]1C=C1C: barrier 55.7 ± 0.4 kcal/mol, energy change 1.6 ± 0.4 kcal/mol

From C=C(PO)C(C)S
- C/C(=P/O)C(C)S: barrier 46.9 ± 0.5 kcal/mol, energy change -8.2 ± 0.5 kcal/mol  ([1,3] hydrogen shift)
- C[C@@H](S)[C@@H]1CP1O: barrier 48.8 ± 2.1 kcal/mol, energy change -5.6 ± 0.5 kcal/mol
- CC1[SH+]C1(C)P[O-]: barrier 60.2 ± 0.5 kcal/mol, energy change 41.8 ± 0.5 kcal/mol
- C=CC(=C)PO.S: barrier 60.5 ± 0.6 kcal/mol, energy change 18.8 ± 0.5 kcal/mol  (loss of hydrogen sulfide)
- C[C@@H](S)[C@]1(C)OP1: barrier 62.8 ± 0.5 kcal/mol, energy change 7.7 ± 0.5 kcal/mol
- C=C=PO.C[CH-][SH2+]: barrier 94.2 ± 0.5 kcal/mol, energy change 97.9 ± 0.5 kcal/mol

From CC(F)/C(=C/O)C1=NC1
- CN=C=C(C=O)C(C)F: barrier 35.1 ± 0.7 kcal/mol, energy change -14.9 ± 0.6 kcal/mol
- C/C=C(\C=O)C1=NC1.F: barrier 65.0 ± 0.6 kcal/mol, energy change 11.0 ± 0.6 kcal/mol  (loss of hydrogen fluoride)
- CC(F)/C(CO)=C1C=N/1: barrier 90.2 ± 0.7 kcal/mol, energy change 22.2 ± 0.7 kcal/mol  ([1,5] hydrogen shift)